Substituent effects on [R]C(=O)CCC=O, computed (electronic energies, gas phase; closed-shell steps only; lowest routes found)

R = hydroxy: O=CCCC(=O)O → OC1(O)CC=CO1

barrier, kJ/mol
C[Si](C)(C)C(=O)CCC=O → C[Si](C)(C)C1(O)CC=CO1: 163 ± 3
O=CCCC(=O)[SiH3] → OC1([SiH3])CC=CO1: 169 ± 2
NC(=O)CCC=O → NC1(O)CC=CO1: 170 ± 2
CP(C)C(=O)CCC=O → CP(C)C1(O)CC=CO1: 173 ± 3
CC(C)(C)C(=O)CCC=O → CC(C)(C)C1(O)CC=CO1: 177 ± 2
CC(C)C(=O)CCC=O → CC(C)C1(O)CC=CO1: 177 ± 2
CCC(=O)CCC=O → CCC1(O)CC=CO1: 179 ± 2
O=CCCC(=O)C1CC1 → OC1(C2CC2)CC=CO1: 180 ± 2
C=C(C)C(=O)CCC=O → C=C(C)C1(O)CC=CO1: 180 ± 2
NCC(=O)CCC=O → NCC1(O)CC=CO1: 181 ± 2
C=CCC(=O)CCC=O → C=CCC1(O)CC=CO1: 181 ± 2
O=CCCC(=O)c1cccs1 → OC1(c2cccs2)CC=CO1: 183 ± 3
O=CCCC(=O)c1ccccc1 → OC1(c2ccccc2)CC=CO1: 184 ± 2
O=CCCC(=O)c1ccco1 → OC1(c2ccco2)CC=CO1: 185 ± 2
O=CCCC(=O)CC(=O)O → O=C(O)CC1(O)CC=CO1: 186 ± 2
O=CCCC(=O)c1ccncc1 → OC1(c2ccncc2)CC=CO1: 186 ± 4
O=CCCC(=O)CCl → OC1(CCl)CC=CO1: 187 ± 2
COCC(=O)CCC=O → COCC1(O)CC=CO1: 187 ± 2
CC(=O)C(=O)CCC=O → CC(=O)C1(O)CC=CO1: 188 ± 2
O=CCCC(=O)C(F)F → OC1(C(F)F)CC=CO1: 189 ± 3
O=CCCC(=O)CF → OC1(CF)CC=CO1: 189 ± 2
O=CCCC=O → OC1CC=CO1: 189 ± 1
CC#CC(=O)CCC=O → CC#CC1(O)CC=CO1: 190 ± 2
O=CCCC(=O)C=O → O=CC1(O)CC=CO1: 192 ± 2
O=CCCC(=O)C(F)(F)F → OC1(C(F)(F)F)CC=CO1: 193 ± 3
COC(=O)C(=O)CCC=O → COC(=O)C1(O)CC=CO1: 193 ± 2
C#CC(=O)CCC=O → C#CC1(O)CC=CO1: 194 ± 2
O=CCCC(=O)C1CO1 → O[C@]1([C@@H]2CO2)CC=CO1: 195 ± 2
NC(=O)C(=O)CCC=O → NC(=O)C1(O)CC=CO1: 197 ± 3
CSC(=O)CCC=O → CSC1(O)CC=CO1: 199 ± 2
COC(=O)CCC=O → COC1(O)CC=CO1: 200 ± 1
O=CCCC(=O)S → OC1(S)CC=CO1: 205 ± 2
O=CCCC(=O)C(=O)O → O=C(O)C1(O)CC=CO1: 205 ± 2
O=CCCC(=O)O → OC1(O)CC=CO1: 209 ± 1
CC(=O)OC(=O)CCC=O → CC(=O)OC1(O)CC=CO1: 210 ± 2
CS(=O)C(=O)CCC=O → CS(=O)C1(O)CC=CO1: 212 ± 3
O=CCCC(=O)OC(F)(F)F → OC1(OC(F)(F)F)CC=CO1: 224 ± 3
O=CCCC(=O)Cl → OC1(Cl)CC=CO1: 228 ± 2
O=CCCC(=O)Br → OC1(Br)CC=CO1: 232 ± 2
O=CCCC(=O)F → OC1(F)CC=CO1: 232 ± 2